Isomers by computed energy, kcal/mol (electronic energies, gas phase; best shapes found; ±0.6 kcal/mol)

C=C/N=C/OC(C)O < [C-]#[N+][C@@H](C)O[C@H](C)O < C[C@H](O)O[C@@H]1CC=N1
0.0, 9.4, 17.7